Loss of ketene, calculated reaction energy (gas phase, no zero-point energy; products apart; closed-shell steps only; ±0.7 kcal/mol)

reaction energy in kcal/mol
C=CCC(C(=C)O)C(=N)S | C=C=O.C=CC/C=C(\N)S | 23.3
C=CCOC=C=NC(C)=O | C=C=O.C=CCOCC#N | 2.2
CC(=O)OC[C@@](N)(O)[C@H]1CO1 | C=C=O.N[C@@](O)(CO)[C@H]1CO1 | 39.2
COP(OC)OCC=O | C=C=O.COP(O)OC | 9.0
CC(=O)CC(N)(O)C(C)(C)C | C=C=O.CC(C)(C)C(C)(N)O | 30.7